Calculated barriers (electronic energies, gas phase; ±2 kJ/mol)

Start: C=NCC1=NSCN1
* C#N.C=C1NCSN1, Ea = 227 kJ/mol
* C=NC/C(N=S)=N/C, Ea = 390 kJ/mol